Isomers, calculated energies in kJ/mol (gas phase, no zero-point energy; best shapes found; from a machine-learned potential, ±2 kJ/mol)

CC1=NN(C)CC=C1  0
C=NC/C=C\C(C)=N  11
CC1=CC(C)CN=N1  16
CC1=CC=CN(C)N1  45
C=C1C=CCN(C)N1  53
CC1=CCC=[N+](C)[N-]1  56
C=C/C=C(C)\N=N\C  64
CC1C=C[CH-][N+](C)=N1  64
C=[N+]1CCC=C(C)[N-]1  77

C/C=C(/CC)C(=O)NC  0
C/C=C(CC)\C(O)=N/C  54
CCC1(CC)C(=O)N1C  129
CCC1=C(NC)OC1C  156